[1,4] hydrogen shift, calculated barrier and reaction energy (gas phase, no zero-point energy; closed-shell steps only)

(barrier, reaction energy; kJ/mol)
- C=[O+]CC1CO1 → COCC1=[O+]C1: 152 ± 1, 50 ± 1
- C=N[C@H](NS)[C@H](S)/C(O)=C/C → C=N[C@H](NS)[C@H]([S-])C(=[OH+])CC: 153 ± 3, 100 ± 3
- C=C(C)NCC=O → CC(C)=[NH+]/C=C\[O-]: 166 ± 2, 30 ± 2
- C=C(CN)SC(C=O)C=S → C/C(CN)=[S+]\C(C=O)=C\[S-]: 166 ± 3, 38 ± 3
- C=C1OCN(C)C1=C → C=C1OC[N+](=C)[C-]1C: 203 ± 2, 84 ± 2
- O=C1CNNC(=O)C=N1 → [O-]C1=CN=C(O)CN=[NH+]1: 247 ± 3, 106 ± 3
- C=C(C)C(=C)C(=C)P(C)N → C=C(C)C(=C)C(C)=P(C)=N: 249 ± 3, 81 ± 3
- C#C/C(N=C)=C(/F)C(C)C → C#C[C-]([N+]#C)C(F)C(C)C: 256 ± 3, 103 ± 3
- CC1(C)CC(N)O[SiH2]1 → CC1(C)CC([NH3+])O[SiH-]1: 262 ± 2, 237 ± 2
- CN1C=CN(N)P1 → CN1CC=[N+]([NH-])P1: 293 ± 2, 69 ± 2